Isomers by computed energy, kcal/mol (electronic energies, gas phase; best shapes found; from a machine-learned potential, ±0.6 kcal/mol)

CC1(C)CNCCO1 < C=CNCC(C)(C)O < CC(C)CNCC=O < CC(C)=CNCCO < C=C(C)CNCCO < CC1(C)C[NH2+]C[CH-]O1
0.0, 5.0, 5.3, 9.7, 14.1, 72.4

C#C/C(C)=N\C < C=C=C(C)N=C < C#CC(=C)NC < CC1=C=CCN1
0.0, 3.2, 6.6, 16.4

CCS[C@@H]1CCC[C@H]1O < CCCC(C=O)SCC < CCC[C-]1C(O)[S+]1CC
0.0, 4.8, 62.4

CO[C@H]1S[C@@H]1C(=O)Br < COC(Br)C(=S)C=O < CO[C@@H]1O[C@@H](Br)C1=S < CO[C@@H]1O[C@]12S[C@@H]2Br
0.0, 10.2, 24.6, 35.8